Easiest reactions found, calculated (gas phase, no zero-point energy; reactants and products apart; closed-shell steps only)

C#C[C@@H](/C=C\C)[C@H](N)C=O
1. C=C=C/C=C\C.N=CC=O; activation energy 41 ± 1 kcal/mol   ΔE = 16 ± 1 kcal/mol
2. C#C/C=C\CC.N=CC=O; activation energy 46 ± 1 kcal/mol   ΔE = 18 ± 1 kcal/mol
3. C#C/C=C\CC.NC=C=O; activation energy 70 ± 1 kcal/mol   ΔE = 25 ± 1 kcal/mol
4. C=C=C/C=C\C.NC=C=O; activation energy 72 ± 1 kcal/mol   ΔE = 24 ± 1 kcal/mol
5. C/C=C\C1=C=C[C@@H](O)[C@H]1N; activation energy 74 ± 1 kcal/mol   ΔE = 28 ± 2 kcal/mol

CCC(C)(S)CC(=O)ON
1. CC[C@@]1(C)C[C@@](O)(ON)S1; activation energy 45 ± 1 kcal/mol   ΔE = 15 ± 1 kcal/mol
2. CC.CC(=S)CC(=O)ON; activation energy 77 ± 1 kcal/mol   ΔE = 20 ± 1 kcal/mol
3. CC(=O)ON.CCC(C)=S; activation energy 81 ± 1 kcal/mol   ΔE = 17 ± 1 kcal/mol

CC(C=C=S)(/C=C/O)C[SiH3]
1. C#CSC(O)/C=C(\C)C[SiH3]; activation energy 37 ± 1 kcal/mol   ΔE = 13 ± 1 kcal/mol
2. CC1(/C=C/O)C[C]S[SiH2]C1; activation energy 53 ± 1 kcal/mol   ΔE = 8 ± 1 kcal/mol
3. CC(C=C=S)(C[SiH3])CC=O; activation energy 61 ± 1 kcal/mol   ΔE = -8 ± 1 kcal/mol
4. C/C(C=C=S)=C/CO.C=[SiH2]; activation energy 65 ± 1 kcal/mol   ΔE = 40 ± 1 kcal/mol
5. C[C@@]1(C[SiH3])C[C@H](O)C1=C=S; activation energy 71 ± 1 kcal/mol   ΔE = 3 ± 1 kcal/mol

NCCCCBr.[C-]#[N+]C(=O)F
1. O/C(F)=N\[C]NCCCCBr; activation energy 27 ± 1 kcal/mol   ΔE = -10 ± 1 kcal/mol
2. NCC([C]/N=C(\O)F)CCBr; activation energy 68 ± 1 kcal/mol   ΔE = 18 ± 1 kcal/mol

C=C1C[SiH2]C[C@@H](C)[C@@H]1C
1. C=CC[SiH2]C/C(C)=C\C; activation energy 58 ± 1 kcal/mol   ΔE = 18 ± 1 kcal/mol
2. C/C=C(/C)C[SiH2]/C=C/C; activation energy 60 ± 1 kcal/mol   ΔE = 16 ± 1 kcal/mol
3. CC1[C@@H]2CC[C@@H]1C[SiH2]C2; activation energy 117 ± 1 kcal/mol   ΔE = 54 ± 1 kcal/mol

CCCC(C)(N)OC
1. CCCC(C)=N.CO; activation energy 52 ± 1 kcal/mol   ΔE = 14 ± 1 kcal/mol
2. CCCC(C)=O.CN; activation energy 74 ± 1 kcal/mol   ΔE = 5 ± 1 kcal/mol
3. C=C(CCC)OC.N; activation energy 75 ± 1 kcal/mol   ΔE = 16 ± 1 kcal/mol
4. CCC.COC(C)=N; activation energy 96 ± 1 kcal/mol   ΔE = 7 ± 1 kcal/mol
5. C.CC/C=C(/N)OC; activation energy 98 ± 1 kcal/mol   ΔE = 20 ± 1 kcal/mol